Easiest reactions found, calculated (gas phase, no zero-point energy; products apart; closed-shell steps only)

C=NC(C)C(C)=C=CC
→ CC#CC(C)C/N=C/C: barrier 32 ± 1 kcal/mol, ΔE = -5 ± 1 kcal/mol
→ C#N.C/C=C/C(C)=C/C: barrier 41 ± 1 kcal/mol, ΔE = -13 ± 1 kcal/mol
→ C=CN=C.CC#CCC: barrier 58 ± 1 kcal/mol, ΔE = 23 ± 1 kcal/mol
→ C/C=N/C.C=C=C=CC: barrier 65 ± 1 kcal/mol, ΔE = 30 ± 1 kcal/mol
→ C/C=C1\CN=C(C)C1C: barrier 67 ± 1 kcal/mol, ΔE = -37 ± 1 kcal/mol

---

C=C(F)[C@@](C)(O)[C@@H](N)CCN
→ C=C[C@H](N)[C@](C)(O)C(=C)F.N: barrier 74 ± 1 kcal/mol, ΔE = 16 ± 1 kcal/mol
→ C#C[C@@](C)(O)[C@@H](N)CCN.F: barrier 82 ± 1 kcal/mol, ΔE = 31 ± 1 kcal/mol
→ C=C(F)C(C)=O.NCCCN: barrier 97 ± 1 kcal/mol, ΔE = 17 ± 1 kcal/mol

---

C[C@@H]1C(=O)[C@@](F)(Br)CN=C1O
→ C[C@H]1C(=O)NC[C@](F)(Br)C1=O: barrier 35 ± 1 kcal/mol, ΔE = -8 ± 1 kcal/mol
→ Br.CC1C(=O)C(F)=CN=C1O: barrier 55 ± 1 kcal/mol, ΔE = 14 ± 1 kcal/mol
→ C/C=C(\O)C(F)(Br)CN=C=O: barrier 61 ± 1 kcal/mol, ΔE = 11 ± 1 kcal/mol
→ C/C=C(/O)C(F)(Br)CN=C=O: barrier 68 ± 1 kcal/mol, ΔE = 15 ± 1 kcal/mol
→ CC1=C(O)C(F)(Br)CN=C1O: barrier 71 ± 1 kcal/mol, ΔE = 1 ± 1 kcal/mol
→ CC1=C=NCC(F)(Br)C1=O.O: barrier 79 ± 1 kcal/mol, ΔE = 60 ± 1 kcal/mol
→ C.O=C1C=C(O)N=CC1(F)Br: barrier 80 ± 1 kcal/mol, ΔE = 24 ± 1 kcal/mol
→ CCC(=O)C(F)(Br)CN=C=O: barrier 85 ± 1 kcal/mol, ΔE = 2 ± 1 kcal/mol

---

CC(C)/C=C\C(=O)O
→ CC(C)=CC=C=O.O: barrier 65 ± 1 kcal/mol, ΔE = 31 ± 1 kcal/mol

---

O=C(O)/C=C\C(F)(F)F
→ O=C1OC1CC(F)(F)F: barrier 75 ± 1 kcal/mol, ΔE = 21 ± 1 kcal/mol

---

O=C(O)/C=C\S
→ OC(O)=CC=S: barrier 9 ± 1 kcal/mol, ΔE = 8 ± 1 kcal/mol
→ O.O=C=CC=S: barrier 34 ± 1 kcal/mol, ΔE = 33 ± 1 kcal/mol
→ O=C(O)C1CS1: barrier 58 ± 2 kcal/mol, ΔE = 3 ± 1 kcal/mol
→ O=C(O)CC=S: barrier 66 ± 1 kcal/mol, ΔE = 5 ± 1 kcal/mol
→ C=CS.O=C=O: barrier 67 ± 1 kcal/mol, ΔE = 0 ± 1 kcal/mol
→ OC(O)=C=CS: barrier 78 ± 1 kcal/mol, ΔE = 47 ± 1 kcal/mol
→ O.O=C=C=CS: barrier 85 ± 1 kcal/mol, ΔE = 51 ± 1 kcal/mol

---

CC#C/C=C/C(=O)O
→ C=C=C=CCC(=O)O: barrier 74 ± 1 kcal/mol, ΔE = 15 ± 1 kcal/mol
→ CC#CC=C=C(O)O: barrier 78 ± 1 kcal/mol, ΔE = 47 ± 1 kcal/mol
→ CC1=C=CC=C(O)O1: barrier 88 ± 1 kcal/mol, ΔE = 37 ± 1 kcal/mol
→ CC(O)=C=CC=C=O: barrier 111 ± 1 kcal/mol, ΔE = 25 ± 1 kcal/mol

---

O=C(O)/C=C/C(F)(F)F
→ OC1=CC(C(F)(F)F)O1: barrier 65 ± 1 kcal/mol, ΔE = 40 ± 1 kcal/mol
→ C=CC(F)(F)F.O=C=O: barrier 75 ± 1 kcal/mol, ΔE = -5 ± 1 kcal/mol
→ OC(O)=C=CC(F)(F)F: barrier 77 ± 1 kcal/mol, ΔE = 43 ± 1 kcal/mol
→ O=C(O)[C@@H]1[C@@H](F)C1(F)F: barrier 82 ± 1 kcal/mol, ΔE = 31 ± 1 kcal/mol
→ O.O=C=C=CC(F)(F)F: barrier 86 ± 1 kcal/mol, ΔE = 57 ± 1 kcal/mol
→ F.O=C(O)C=C=C(F)F: barrier 88 ± 1 kcal/mol, ΔE = 49 ± 1 kcal/mol